Loss of ammonia, calculated barrier and reaction energy (gas phase, no zero-point energy; products apart; closed-shell steps only; ±0.6 kcal/mol)

barrier, reaction energy in kcal/mol
C=CCN(C)C(C)(N)O | C=CCN(C)C(=C)O.N | 68.6 | 18.8
CC(N)C(CN)CN | C=C(CN)C(C)N.N | 71.6 | 10.8
C[C@@H](Cl)[C@]1(N)C[C@@](C)(N)C1 | C=C1CC(N)(C(C)Cl)C1.N | 76.9 | 19.3
CCC(NCN)SC | C=NC(CC)SC.N | 54.2 | 13.2
CO[SiH2]CON | CO[SiH2]C=O.N | 64.4 | -27.1
C=CCN(C)C(C)(N)O | C=CCN(C)C(C)=O.N | 41.1 | -6.8